Loss of acetaldehyde, calculated barrier and reaction energy (gas phase, electronic energies; products apart; closed-shell steps only; from a machine-learned potential, ±0.6 kcal/mol)

barrier, reaction energy in kcal/mol
CC=C=C(CC(C)O)SC → C=C(/C=C/C)SC.CC=O: 37, 4
O=C(CC(F)F)SCCO → CC=O.O=C(S)CC(F)F: 70, 14
C=CO/C(N)=C\N → CC=O.N=C=CN: 47, 18
CC(O)C1(N)CC1 → CC=O.NC1CC1: 100, 17
CC(=O)SC[SiH3] → CC=O.[SiH3]C=S: 121, 40
C[C@H](N)C(=O)C(=O)[C@@H](C)O → CC(N)C(O)=C=O.CC=O: 55, 37